[R]C1=CCC1 with dimethylamine (addition): computed barriers against R (electronic energies, gas phase; relative to separate molecules; lowest routes found; ±0.6 kcal/mol)

R = oxiranyl: C1=C(C2CO2)CC1.CNC → CN(C)[C@H]1CC[C@@H]1[C@@H]1CO1

barrier, kcal/mol
CNC.O=CC1=CCC1 → CN(C)[C@H]1CC[C@@H]1C=O: 31.1
C=CCC1=CCC1.CNC → C=CC[C@H]1CC[C@@H]1N(C)C: 47.5
C1=C(C2CO2)CC1.CNC → CN(C)[C@H]1CC[C@@H]1[C@@H]1CO1: 46.7
CNC.NCC1=CCC1 → CN(C)[C@H]1CC[C@@H]1CN: 47.6
C=CC1=CCC1.CNC → C=C[C@H]1CC[C@@H]1N(C)C: 43.0
CNC.C[Si](C)(C)C1=CCC1 → CN(C)[C@H]1CC[C@@H]1[Si](C)(C)C: 41.0
C#CC1=CCC1.CNC → C#C[C@H]1CC[C@@H]1N(C)C: 40.4
C1=CCC1.CNC → CN(C)C1CCC1: 44.1
CCC1=CCC1.CNC → CC[C@H]1CC[C@@H]1N(C)C: 47.3